Computed reactions, easiest found (gas phase, no zero-point energy; reactants and products apart; closed-shell steps only; from a machine-learned potential)

Reactions of CC[C@@H](C)[C@H](CN)[SiH2]C
1. C=C([SiH2]C)C(C)CC.N; ΔE = 0.52 ± 0.03 eV; barrier 2.76 ± 0.03 eV
2. C.C/C=C/C(CN)[SiH2]C; ΔE = 0.76 ± 0.03 eV; barrier 4.05 ± 0.09 eV
3. C=N.CCC(C)C[SiH2]C; ΔE = 0.87 ± 0.03 eV; barrier 4.44 ± 0.03 eV

Reactions of CC1(Br)CC2=C1CC2=O
1. C=C1C(=C=O)CC1(C)Br; ΔE = -1.22 ± 0.03 eV; barrier 0.91 ± 0.03 eV
2. C=C1C(=O)C/C1=C(/C)Br; ΔE = -1.52 ± 0.03 eV; barrier 1.31 ± 0.03 eV
3. C[C@@]1(Br)C=C2[C@]13C[C@@]23O; ΔE = 2.74 ± 0.03 eV; barrier 2.98 ± 0.03 eV
4. CC1(Br)CC2=C1C=C2O; ΔE = 1.91 ± 0.03 eV; barrier 3.67 ± 0.03 eV

Reactions of C=C(N)/C=N/SN
1. C=C(N)C=N.N=S; ΔE = 1.76 ± 0.09 eV; barrier 2.46 ± 0.02 eV

Reactions of S=C=C1C=CON1
1. N=C(C#[S+])/C=C\[O-]; ΔE = -0.11 ± 0.09 eV; barrier 0.71 ± 0.09 eV

Reactions of C1=CCSC=C1.C=C1CN(O)N1
1. ON1C[C@@]2(C[C@@H]3C=C[C@H]2SC3)N1; ΔE = -1.62 ± 0.04 eV; barrier 1.18 ± 0.04 eV
2. ON1C[C@@]2(C[C@H]3C=C[C@@H]2SC3)N1; ΔE = -1.63 ± 0.04 eV; barrier 1.20 ± 0.04 eV
3. ON1CC(CC2CC=CCS2)=N1; ΔE = -1.13 ± 0.04 eV; barrier 1.45 ± 0.04 eV

Reactions of COC1=CN1O
1. COC1(O)C=N1; ΔE = -2.53 ± 0.02 eV; barrier 0.67 ± 0.02 eV
2. C=C(N=O)OC; ΔE = -1.66 ± 0.02 eV; barrier 1.16 ± 0.09 eV

Reactions of C=C(C)[C@@]1(O)CC[C@@H](C)CO1
1. C=C(C)C(=O)CCC(C)CO; ΔE = 0.26 ± 0.02 eV; barrier 1.96 ± 0.02 eV
2. C[C@@H]1CC[C@]2(OC1)OC2(C)C; ΔE = 0.39 ± 0.02 eV; barrier 3.09 ± 0.02 eV
3. C=C(C)CCC(O)(O)C(=C)C; ΔE = 0.48 ± 0.02 eV; barrier 3.67 ± 0.02 eV

Reactions of C/C=C(\C)[SiH2]C(C)OC
1. C/C=C(\C)[SiH](CC)OC; ΔE = -1.89 ± 0.03 eV; barrier 2.43 ± 0.03 eV
2. C=C[SiH2]/C(C)=C/C.CO; ΔE = 0.59 ± 0.03 eV; barrier 2.80 ± 0.03 eV
3. C[C@@H]1CO[C@H](C)[SiH2][C@H]1C; ΔE = -0.76 ± 0.03 eV; barrier 4.03 ± 0.03 eV
4. CO[C@@H]1C[C@H](C)[C@@H](C)[SiH2]1; ΔE = -0.55 ± 0.03 eV; barrier 4.30 ± 0.03 eV

Reactions of CCSSC(C)=O
1. CC(O)=S.CC=S; ΔE = 1.26 ± 0.02 eV; barrier 2.21 ± 0.02 eV
2. CCSOC(C)=S; ΔE = 1.21 ± 0.02 eV; barrier 2.39 ± 0.02 eV
3. C=C.CC(=O)SS; ΔE = 1.23 ± 0.02 eV; barrier 2.88 ± 0.02 eV
4. CC(=O)CCSS; ΔE = 0.25 ± 0.02 eV; barrier 3.40 ± 0.02 eV
5. CSCSC(C)=O; ΔE = 0.28 ± 0.02 eV; barrier 4.09 ± 0.02 eV

Reactions of CN1C(=O)[SiH]1S
1. C/N=[SiH]\S.[C-]#[O+]; ΔE = 0.72 ± 0.02 eV; barrier 0.90 ± 0.02 eV
2. CNC(=O)[SiH]=S; ΔE = -0.33 ± 0.02 eV; barrier 1.57 ± 0.02 eV

Reactions of CCC(=C(C)C)C(O)C=O
1. C=C(C)[C@]1(CC)[C@H](O)[C@@H]1O; ΔE = 0.82 ± 0.02 eV; barrier 1.90 ± 0.02 eV
2. C=C(C)/C(=C/C=O)CC.O; ΔE = 0.34 ± 0.02 eV; barrier 3.04 ± 0.02 eV

Reactions of CC1=C(O)CCC1COCN
1. C=N.CC1=C(O)CCC1CO; ΔE = 0.79 ± 0.03 eV; barrier 2.60 ± 0.03 eV
2. C[C@@H]1C(=O)CC[C@H]1COCN; ΔE = -0.47 ± 0.03 eV; barrier 2.97 ± 0.03 eV
3. C[C@@H]1C(=O)CC[C@@H]1COCN; ΔE = -0.38 ± 0.03 eV; barrier 3.10 ± 0.03 eV
4. CCC(COCN)C(C)=C=O; ΔE = 0.56 ± 0.03 eV; barrier 3.64 ± 0.03 eV
5. CC1=C(O)CCC1C.NC=O; ΔE = -0.49 ± 0.03 eV; barrier 3.83 ± 0.03 eV